Loss of methanol, calculated (gas phase, no zero-point energy; products apart; closed-shell steps only)

(barrier, reaction energy; kcal/mol)
C=C1C[C@H]1C(=O)[C@](N)(O)OC>>C=C1CC1C(=O)C(N)=O.CO  40.5 ± 0.8  -0.3 ± 0.8
CO[C@]1(O)COC[C@H]1O>>CO.O=C1COCC1O  44.0 ± 0.4  13.3 ± 0.4
COC1(C(=O)C#CCO)BC1>>CO.O=C(C#CCO)C1=CB1  48.2 ± 0.8  4.4 ± 0.8
COC(C)(CP)C(C)=S>>C=C(CP)C(C)=S.CO  67.1 ± 0.6  14.6 ± 0.6
COC(C)/C=C/C#N>>C=C/C=C/C#N.CO  70.2 ± 0.6  14.8 ± 0.6
COC1(C#N)CCO1>>CO.N#CC1=CCO1  75.7 ± 0.6  29.0 ± 0.6